[1,2] hydrogen shift: 14 computed examples (gas phase, electronic energies; closed-shell steps only; from a machine-learned potential, ±3 kJ/mol)

(barrier, reaction energy; kJ/mol)
CN(C#CO)C1=C(N)C1>>C[N+](=C=C[O-])C1=C(N)C1  223  -51
Cc1ccc(C2=NNCC2)cc1>>Cc1ccc([C-]2CCN=[NH+]2)cc1  273  98
FC(F)(F)OC1=NNCC1>>FC(F)(F)OC1=[NH+][N-]CC1  297  117
C=CC/C(=N\O)OC>>C=CC/C(=[NH+]\[O-])OC  243  76
CS(=O)(=O)C1=NNCC1>>CS(=O)([O-])=C1CCN=[NH+]1  284  81
C#CC1=NNCC1>>C#C[C-]1CCN=[NH+]1  271  85
COC1=NNCC1>>COC1=[NH+][N-]CC1  298  154
CN(C#CO)OCCN>>C[N+](=C=C[O-])OCCN  228  -57
OCCC1=NNCC1>>OCC[C-]1CCN=[NH+]1  298  115
CC1=CN(O)C=C=C1CBr>>Cc1c[n+](O)[c-]cc1CBr  243  -96
CC(C)(C)C1=NNCC1>>CC(C)(C)[C-]1CCN=[NH+]1  281  111
Cl/C=N\C#CNC1CN1>>Cl/C=N\[C]/C=N\C1CN1  296  47
N#CCC1=NNCC1>>N#CC[C-]1CCN=[NH+]1  285  111
NCC1=NNCC1>>NC[C-]1CCN=[NH+]1  283  104